Computed activation energies (electronic energies, gas phase; closed-shell steps only)

C[C@H](O)C(=C=C[C@H](O)F)C=O
→ CC(O)C(=C=CC=O)C=O.F: barrier 2.03 ± 0.03 eV
→ C[C@H](O)/C(C#C[C@H](O)F)=C/O: barrier 2.06 ± 0.04 eV
→ C#C[C@@H](C=O)[C@H](C)O.O=CF: barrier 2.08 ± 0.03 eV
→ CC=O.O=CC#CCC(O)F: barrier 2.17 ± 0.03 eV
→ C=CC(=C=CC(O)F)C=O.O: barrier 3.21 ± 0.03 eV
→ C=C=C(C=O)C(C)O.O=CF: barrier 3.30 ± 0.03 eV
CCC1(O)CNCNO1
→ CCC(=O)CNCNO: barrier 2.06 ± 0.03 eV
→ CCC(O)(O)CNC=N: barrier 2.51 ± 0.09 eV
→ C=NOC(O)(CC)CN: barrier 2.71 ± 0.03 eV
→ CC[C@]1(O)CN[C@@H](N)O1: barrier 3.04 ± 0.03 eV
→ CCC1=CNCNO1.O: barrier 3.05 ± 0.03 eV
→ CC/C(O)=C/NCNO: barrier 3.44 ± 0.03 eV
→ CCC(=O)ONCNC: barrier 3.58 ± 0.03 eV
NC(=S)C1=NOCCC1
→ N=C(S)C1=NOCCC1: barrier 1.83 ± 0.03 eV
→ N=C(CCC=O)C(N)=S: barrier 2.47 ± 0.09 eV
→ C=C.C=C(N=O)C(N)=S: barrier 2.75 ± 0.03 eV
C#C[C@H]1N=C[C@]1(S)C=N
→ C=C=C/N=C\C(=S)C=N: barrier 1.11 ± 0.03 eV
→ C#C/C=C(\S)C=N.C#N: barrier 2.35 ± 0.09 eV
→ C#C/C=N\[C@H]1S[C@@H]1C=N: barrier 2.63 ± 0.03 eV